Computed barriers for different R in [R]C=CC(C)=O with hydroxyborane (addition) (gas phase, no zero-point energy; relative to separate molecules; lowest routes found; machine-learned potential, ±3 kJ/mol)

R = acetyl: BO.CC(=O)/C=C/C(C)=O → CC(=O)C/C=C(/C)OBO

| R | barrier (kJ/mol) | reaction energy (kJ/mol) |
|---|---|---|
| acetoxy | 64 | -211 |
| acetyl | 44 | -211 |
| H | 40 | -219 |
| difluoromethyl | 48 | -228 |
| fluoromethyl | 43 | -220 |
| carboxy | 53 | -216 |